Isomers, calculated energies in kJ/mol (gas phase, no zero-point energy; best shapes found; machine-learned potential, ±3 kJ/mol)

C=CC1(NP)CCCN1C  0
CN1CCCC12CC[PH2]=N2  1
C/C=C(\CC/C=N\C)NP  18
C[C@H]1N(P)[C@@]12CCCN2C  49
C=CC1([N-]P)CCC[NH+]1C  147
C=[C-]C1(NP)CCC[NH+]1C  253

C[C@]1(N)CCC[C@H]1[SiH2]N  0
C[C@]1(N)CCC[C@]1(N)[SiH3]  134
CCCC(C)(N)C(=N)[SiH3]  168